Calculated barriers (gas phase, electronic energies; relative to separate molecules)

Reactions of CC1CN[SiH2]1.ON1SN2CC12

| product | barrier (kcal/mol) | kind |
|---|---|---|
| C[C@H]1CN[Si@H]1N(S)C/C=N\O | 9.1 ± 0.8 |  |

Reactions of C=C(N)/N=N/C.CCN1CC1O

| product | barrier (kcal/mol) | kind |
|---|---|---|
| CCN1C[C@H]1O[C@](C)(N)/N=N/C | 41.9 ± 0.8 | addition |

Reactions of P.[N-]=[N+]=CC1CC1

| product | barrier (kcal/mol) | kind |
|---|---|---|
| C1CC1C1N=N[PH3]1 | 20.7 ± 0.5 | [3+1] cycloaddition |
| [PH3]=N/N=C/C1CC1 | 21.3 ± 0.5 | addition |
| N#N.[PH3]=CC1CC1 | 29.7 ± 0.5 | substitution at carbon |
| N=NC(P)C1CC1 | 32.3 ± 0.5 | addition |
| PN/N=C\C1CC1 | 37.1 ± 0.5 | addition |

Reactions of CCC#CSOBr

| product | barrier (kcal/mol) | kind |
|---|---|---|
| CCC(Br)=C=S=O | 7.0 ± 2.2 | [1,4] shift of a group |
| CCC(=C=S)OBr | 44.6 ± 0.7 | [1,3] shift of a group |